Calculated reaction energies (gas phase, electronic energies; reactants and products apart; closed-shell steps only)

**CCC1=C[C@@H](C)S[C@@H]1O**

| product | reaction energy (kcal/mol) |
|---|---|
| CC/C(C=O)=C/C(C)S | 11.8 ± 0.6 |
| CCc1csc(C)c1.O | -5.9 ± 0.6 |
| C/C=C\[C@]1(CC)S[C@@H]1O | 17.2 ± 0.6 |
| CC[C@@]12C[C@@H](C)S[C@@H]1O2 | 10.2 ± 0.6 |
| C.CCc1ccsc1O | 6.3 ± 0.6 |

---

**S=N[C@@]12C=C(Cl)[C@@H](CO1)C2**

| product | reaction energy (kcal/mol) |
|---|---|
| C=O.S=NC1=CC(Cl)=CC1 | 7.0 ± 2.1 |
| ClC1=CC2=NSOCC1C2 | -1.2 ± 2.1 |
| [S-][N+]1=C2C=C(Cl)C(CO2)C1 | 20.7 ± 2.1 |

---

**C[N+]1([BH-]2COC2F)OC1Br**

| product | reaction energy (kcal/mol) |
|---|---|
| CN1BCOC1F.O=CBr | -88.3 ± 0.7 |

---

**NO[C@@](O)(Cl)[C@@]1(O)CO1**

| product | reaction energy (kcal/mol) |
|---|---|
| Cl.NOC(=O)C1(O)CO1 | -1.2 ± 0.6 |
| NO.O=C(Cl)C1(O)CO1 | 10.8 ± 0.6 |
| NOC(O)(Cl)C(=O)CO | -16.6 ± 0.6 |

---

**C=C=C(C)C1=NN(C)CC1**

| product | reaction energy (kcal/mol) |
|---|---|
| C#C/C(C)=C1/CCN(C)N1 | 15.8 ± 0.7 |
| C=C=C(C)C1=CC[NH+](C)[N-]1 | 40.3 ± 0.7 |

---

**C/C(Cl)=C1\CSCO1**

| product | reaction energy (kcal/mol) |
|---|---|
| C=C(OC=S)C(C)Cl | 7.3 ± 0.6 |
| C/C(Cl)=C(\C)OC=S | 7.6 ± 0.6 |

---

**CNCC1(F)CCCC1**

| product | reaction energy (kcal/mol) |
|---|---|
| CNCC1=CCCC1.F | 15.5 ± 0.6 |
| CNC=C1CCCC1.F | 13.1 ± 0.6 |
| C=N.CC1(F)CCCC1 | 14.5 ± 0.6 |

---

**C/N=C1/CSN1.OC1=NS1**

| product | reaction energy (kcal/mol) |
|---|---|
| C/N=C1/C[S+](/N=C(/O)[S-])N1 | -44.5 ± 0.7 |